Isomers, calculated energies in kcal/mol (electronic energies, gas phase; best shapes found; from a machine-learned potential, ±0.6 kcal/mol)

COCN(C=O)CCS  0.0
COCNCCSC=O  9.7
COCN1CCSOC1  26.8

CCP(C=C=O)CC  0.0
CCP(C#CO)CC  31.4
CC=P(=C=CO)CC  56.6

C=CNS/C(C)=C/C#N  0.0
C=C1SN=CCC1C=N  0.9
N=C=CC(=S)CCC=N  9.0
C=C1SN[C@H]2CC(=N)[C@@H]12  9.5
C=C(C=C=N)S/N=C/C  23.2
C=CNSC(=C)C=C=N  27.6
C=C[N-]/[S+]=C(\C)C=C=N  40.5

C/N=C/C(=S)C(C)(C)C  0.0
C=N/C=C(/S)C(C)(C)C  5.5
C=NCC(=S)C(C)(C)C  5.7
C=N[C@H]1CC(C)(C)[C@H]1S  7.0

C=C1CN1[SiH2]F  0.0
F/C=C1/CN[SiH2]1  31.5
C=C1[SiH2]N1CF  52.3
FCC12CN1[SiH2]2  60.8
C=NC(=[SiH2])CF  68.2
FCC1([SiH3])C=N1  69.3

COC1=CCC(F)(Cl)C1  0.0
C=C(/C=C(/Cl)CF)OC  22.0
COC1=CC(Cl)(CF)C1  23.7